Calculated relative energies of isomers, kJ/mol (gas phase, no zero-point energy; best shapes found; from a machine-learned potential)

CC/C=N/O < CC/C=[NH+]/[O-] < C/C=C/NO < CCCN=O < [CH]N(O)CC
0, 52 ± 1, 55 ± 1, 66 ± 1, 183 ± 1

---

C=C1CC/C(=N/O)C1 < C=C1CC(CC)=NO1 < C#CC/C(CC)=N\O < C#CC/C(CC)=[NH+]\[O-]
0, 4 ± 2, 123 ± 2, 167 ± 2

---

Nc1ccc(C/C=N\O)cc1 < Nc1ccc(CCN=O)cc1 < N=C1C=CC(C/C=N\O)=CC1 < Nc1ccc(C[C]NO)cc1 < [NH2+]=C1C=CC(/C=C\[N-]O)C=C1
0, 65 ± 3, 111 ± 3, 166 ± 3, 287 ± 9

---

C=C1CC(CC2CO2)=NO1 < C#CC/C(CCC=O)=N\O < C#CC/C(CC1CO1)=N\O < C=C1C[C@]1(C[C@@H]1CO1)N=O
0, 30 ± 3, 121 ± 3, 196 ± 3

---

CO[Si@](C)(Cl)C[C@@H](C)N < CO[Si@](C)(CCl)[C@@H](C)N < COC[Si@](C)(Cl)[C@@H](C)N
0, 164 ± 3, 175 ± 3

---

CC(CON)C(N)=O < CC(=O)C(N)CON < CC(O)(C=N)CON < C/C(=C/ON)C(N)O < C=C(CON)C(N)O < C[C@]1(CON)O[C@@H]1N
0, 79 ± 2, 102 ± 2, 111 ± 2, 125 ± 2, 157 ± 2

---

C/C(CC(=O)O)=N/O < CC1=NOC(O)(O)C1 < C=C(CC(=O)O)NO < C/C(C=C(O)O)=N/O < CC(CC(=O)O)N=O
0, 23 ± 2, 59 ± 2, 67 ± 2, 69 ± 2

---

C/C=C\C1=NCOC1 < C=CCC1=NCOC1 < C=C/C=C1/COCN1 < C1=CC2(C1)COCN2 < C=NC1(CO)C=CC1
0, 13 ± 2, 33 ± 2, 91 ± 2, 112 ± 2

---

C[C@@]1(CC=O)COC(=O)[C@@H]1O < C[C@]12CCOO[C@H]1C(=O)OC2 < C=C1CCOO/C=C(/O)OC1
0, 234 ± 2, 426 ± 2

---

O=C1CCC2COCN12 < COCN1C=CCC1=O < COCn1cccc1O < COC[N+]1=CCC=C1[O-] < COC/N=C/C=C\C=O
0, 53 ± 3, 92 ± 3, 190 ± 3, 193 ± 3